Easiest reactions found, calculated (gas phase, electronic energies; relative to the pair in contact; products in contact; machine-learned potential)

N#CN.[Cl-]

| product | reaction energy (kJ/mol) | barrier (kJ/mol) |
|---|---|---|
| N=C=N.[Cl-] | 36 ± 1 | 132 ± 1 |
| NCl.[C-]#N | 249 ± 1 | 295 ± 1 |

* * *

C#CCC#N.C=[N+]([O-])[O-]

| product | reaction energy (kJ/mol) | barrier (kJ/mol) |
|---|---|---|
| C#C[CH-]C#N.C[N+](=O)[O-] | -14 ± 3 | 65 ± 3 |
| C[N+](=O)[O-].[C-]#CCC#N | 55 ± 3 | 92 ± 3 |
| C=C=CO[N+](=C)[O-].[C-]#N | 130 ± 3 | 230 ± 3 |